Loss of acetaldehyde, calculated (gas phase, no zero-point energy; products apart; closed-shell steps only)

barrier, reaction energy in kJ/mol
C=COC(=C)CO>>C=C=CO.CC=O  275 ± 1  85 ± 1
CN[C@@H](N)O[C@H](C)O>>CC=O.CNC(N)O  211 ± 2  61 ± 2
CC(O)N(C)CC(C)(C)F>>CC=O.CNCC(C)(C)F  165 ± 3  55 ± 3
CC(O)C=C=C=O>>C#CC=O.CC=O  210 ± 1  84 ± 1
CC(O)CCCl>>CC=O.CCCl  386 ± 2  59 ± 2
C=C[C@@](C)(C=N)[C@H](C)O>>C=CC(C)C=N.CC=O  377 ± 3  67 ± 3
C[C@@H](O)[C@](C)(F)C(=S)CN>>C/C(F)=C(\S)CN.CC=O  153 ± 3  73 ± 3
CC/N=C(/N)C(C)=O>>CC=O.CCN=C=N  390 ± 2  94 ± 2
C/N=N/[C@@H](F)[C@H](C)O>>CC=O.CN/N=C/F  151 ± 2  71 ± 2
C=C[C@@](C)(C=N)[C@H](C)O>>C=C/C(C)=C\N.CC=O  169 ± 3  48 ± 3
C[C@@H](O)O[C@@H](C)CF>>CC(O)CF.CC=O  189 ± 2  51 ± 2
CC1OCNO1>>CC=O.NC=O  234 ± 2  -162 ± 2